Computed reactions and their energies (gas phase, no zero-point energy; products apart; closed-shell steps only; machine-learned potential)

{
 "reactant": "CC(F)P(C)C",
 "reactions_kcal_mol": [
  {
   "product": "C=CP(C)C.F",
   "reaction_energy": 14.0,
   "error": 0.4,
   "type": "loss of hydrogen fluoride"
  },
  {
   "product": "CC=P(C)(C)F",
   "reaction_energy": -5.8,
   "error": 0.4,
   "type": "[1,2] shift of a group"
  },
  {
   "product": "C/C=P/C.CF",
   "reaction_energy": 30.9,
   "error": 0.4,
   "type": "loss of fluoromethane"
  }
 ]
}

{
 "reactant": "C=CC(C)F",
 "reactions_kcal_mol": [
  {
   "product": "C=CC=C.F",
   "reaction_energy": 11.9,
   "error": 0.3,
   "type": "loss of hydrogen fluoride"
  },
  {
   "product": "C/C=C/CF",
   "reaction_energy": 1.6,
   "error": 0.3,
   "type": "[1,3] shift of a group"
  },
  {
   "product": "C[C@@H]1C[C@H]1F",
   "reaction_energy": 9.7,
   "error": 0.3
  },
  {
   "product": "C=C=CC.F",
   "reaction_energy": 24.7,
   "error": 0.4,
   "type": "loss of hydrogen fluoride"
  },
  {
   "product": "C[C@@H]1C[C@@H]1F",
   "reaction_energy": 10.1,
   "error": 0.3
  },
  {
   "product": "C/C=C(\\C)F",
   "reaction_energy": -3.0,
   "error": 0.3,
   "type": "[1,3] hydrogen shift"
  }
 ]
}

{
 "reactant": "COC(=O)C(F)C[Si](C)(C)C",
 "reactions_kcal_mol": [
  {
   "product": "C=CC(=O)OC.C[Si](C)(C)F",
   "reaction_energy": -25.8,
   "error": 0.8
  },
  {
   "product": "COC(=O)/C=C/[Si](C)(C)C.F",
   "reaction_energy": 10.2,
   "error": 0.8,
   "type": "loss of hydrogen fluoride"
  },
  {
   "product": "CO/C(O)=C(\\F)C[Si](C)(C)C",
   "reaction_energy": 28.6,
   "error": 0.8,
   "type": "[1,3] hydrogen shift"
  },
  {
   "product": "COC(F)C[Si](C)(C)C.[C-]#[O+]",
   "reaction_energy": 13.4,
   "error": 0.8,
   "type": "loss of carbon monoxide"
  },
  {
   "product": "COC[Si](C)(C)CC(F)C=O",
   "reaction_energy": 30.5,
   "error": 0.8
  }
 ]
}

{
 "reactant": "O=[N+]([O-])C(F)Cc1ccncc1",
 "reactions_kcal_mol": [
  {
   "product": "F/C=C\\c1ccncc1.O=NO",
   "reaction_energy": 15.7,
   "error": 0.8
  },
  {
   "product": "F/C=C/c1ccncc1.O=NO",
   "reaction_energy": 16.5,
   "error": 0.8
  },
  {
   "product": "O=NOC(F)Cc1ccncc1",
   "reaction_energy": -6.2,
   "error": 0.8,
   "type": "[1,2] shift of a group"
  },
  {
   "product": "ON1Oc2cnccc2CC1F",
   "reaction_energy": 4.2,
   "error": 0.8
  },
  {
   "product": "[O-]/[N+](O)=C(\\F)Cc1ccncc1",
   "reaction_energy": 17.8,
   "error": 0.8,
   "type": "[1,3] hydrogen shift"
  },
  {
   "product": "O=NOCC(F)c1ccncc1",
   "reaction_energy": 2.0,
   "error": 0.8
  }
 ]
}

{
 "reactant": "CC(=O)OCC(F)CO",
 "reactions_kcal_mol": [
  {
   "product": "C=C(F)CO.CC(=O)O",
   "reaction_energy": 14.6,
   "error": 0.6,
   "type": "loss of acetic acid"
  },
  {
   "product": "CC(=O)OC/C=C/O.F",
   "reaction_energy": 9.9,
   "error": 0.6,
   "type": "loss of hydrogen fluoride"
  },
  {
   "product": "C=C(O)OCC(F)CO",
   "reaction_energy": 26.4,
   "error": 0.6,
   "type": "[1,3] hydrogen shift"
  },
  {
   "product": "C=C(F)COC(C)=O.O",
   "reaction_energy": 12.4,
   "error": 0.6,
   "type": "loss of water"
  },
  {
   "product": "C=C=O.OCC(F)CO",
   "reaction_energy": 39.2,
   "error": 0.6,
   "type": "loss of ketene"
  }
 ]
}

{
 "reactant": "CC(=O)NCC(C)F",
 "reactions_kcal_mol": [
  {
   "product": "C/C(O)=N\\CC(C)F",
   "reaction_energy": 13.4,
   "error": 0.6,
   "type": "[1,3] hydrogen shift"
  },
  {
   "product": "C=CCNC(C)=O.F",
   "reaction_energy": 18.6,
   "error": 0.6,
   "type": "loss of hydrogen fluoride"
  },
  {
   "product": "C/C=C/NC(C)=O.F",
   "reaction_energy": 13.5,
   "error": 0.6,
   "type": "loss of hydrogen fluoride"
  },
  {
   "product": "C=C(O)NCC(C)F",
   "reaction_energy": 26.1,
   "error": 0.6,
   "type": "[1,3] hydrogen shift"
  },
  {
   "product": "C=C(C)F.CC(=N)O",
   "reaction_energy": 30.1,
   "error": 0.6
  },
  {
   "product": "C=C=O.CC(F)CN",
   "reaction_energy": 42.6,
   "error": 0.6,
   "type": "loss of ketene"
  },
  {
   "product": "C.CC(F)CN=C=O",
   "reaction_energy": 16.9,
   "error": 0.6,
   "type": "loss of methane"
  }
 ]
}

{
 "reactant": "CP(C)C(F)CC1CCC1",
 "reactions_kcal_mol": [
  {
   "product": "CP(C)/C=C/C1CCC1.F",
   "reaction_energy": 10.9,
   "error": 0.7,
   "type": "loss of hydrogen fluoride"
  }
 ]
}

{
 "reactant": "CC(C)(C)C(F)CS(C)(=O)=O",
 "reactions_kcal_mol": [
  {
   "product": "CC(C)(C)C(F)C=S(C)(=O)O",
   "reaction_energy": 43.9,
   "error": 0.8,
   "type": "[1,3] hydrogen shift"
  },
  {
   "product": "C=S(=O)(O)CC(F)C(C)(C)C",
   "reaction_energy": 48.3,
   "error": 0.8,
   "type": "[1,3] hydrogen shift"
  }
 ]
}

{
 "reactant": "CC(F)c1ccccc1",
 "reactions_kcal_mol": [
  {
   "product": "C=Cc1ccccc1.F",
   "reaction_energy": 13.5,
   "error": 0.6,
   "type": "loss of hydrogen fluoride"
  }
 ]
}

{
 "reactant": "CS(=O)CC(F)S",
 "reactions_kcal_mol": [
  {
   "product": "C[S+](O)CC(F)[S-]",
   "reaction_energy": 19.7,
   "error": 0.5,
   "type": "[1,5] hydrogen shift"
  },
  {
   "product": "C[S+](O)[CH-]C(F)S",
   "reaction_energy": 25.5,
   "error": 0.5,
   "type": "[1,3] hydrogen shift"
  },
  {
   "product": "FC=S.[CH2-][S+](C)O",
   "reaction_energy": 46.6,
   "error": 0.5
  },
  {
   "product": "CS(=O)CC=S.F",
   "reaction_energy": 11.3,
   "error": 0.5,
   "type": "loss of hydrogen fluoride"
  },
  {
   "product": "[CH2-][S+](O)CC(F)S",
   "reaction_energy": 28.3,
   "error": 0.5,
   "type": "[1,3] hydrogen shift"
  },
  {
   "product": "CS(=O)/C=C/S.F",
   "reaction_energy": 11.6,
   "error": 0.5,
   "type": "loss of hydrogen fluoride"
  },
  {
   "product": "CS(=O)/C=C/F.S",
   "reaction_energy": 22.9,
   "error": 0.5,
   "type": "loss of hydrogen sulfide"
  }
 ]
}

{
 "reactant": "CP(C)CC(F)OC(F)(F)F",
 "reactions_kcal_mol": [
  {
   "product": "CP(C)/C=C/OC(F)(F)F.F",
   "reaction_energy": 17.6,
   "error": 0.8,
   "type": "loss of hydrogen fluoride"
  },
  {
   "product": "CP(C)/C=C/F.OC(F)(F)F",
   "reaction_energy": 19.6,
   "error": 0.8
  },
  {
   "product": "CP(C)C(CF)OC(F)(F)F",
   "reaction_energy": 10.2,
   "error": 0.8
  },
  {
   "product": "CP(C)CC=O.FC(F)(F)F",
   "reaction_energy": 10.8,
   "error": 0.8
  }
 ]
}

{
 "reactant": "CC(=O)C(F)CC(N)=O",
 "reactions_kcal_mol": [
  {
   "product": "CC(=O)C(F)CC(=N)O",
   "reaction_energy": 12.9,
   "error": 0.6,
   "type": "[1,3] hydrogen shift"
  },
  {
   "product": "C[C@@]1(O)OC(N)=C[C@@H]1F",
   "reaction_energy": 14.4,
   "error": 0.6
  },
  {
   "product": "CC1=C(F)CC(N)(O)O1",
   "reaction_energy": 22.8,
   "error": 0.6
  },
  {
   "product": "C=C1O[C@@](N)(O)C[C@@H]1F",
   "reaction_energy": 20.6,
   "error": 0.6
  },
  {
   "product": "C[C@@]1(O)NC(=O)C[C@@H]1F",
   "reaction_energy": -5.5,
   "error": 0.6
  },
  {
   "product": "C[C@@]1(O)OC(=N)C[C@H]1F",
   "reaction_energy": 8.5,
   "error": 0.6
  },
  {
   "product": "C[C@@]1(O)OC(=N)C[C@@H]1F",
   "reaction_energy": 9.0,
   "error": 0.6
  },
  {
   "product": "CC(=O)/C=C/C(N)=O.F",
   "reaction_energy": 12.1,
   "error": 0.6,
   "type": "loss of hydrogen fluoride"
  },
  {
   "product": "CC(=O)C(C)F.N=C=O",
   "reaction_energy": 15.8,
   "error": 0.6,
   "type": "loss of isocyanic acid"
  }
 ]
}